BrCc1ccccc1 with 6 partners: lowest computed barriers found (electronic energies, gas phase; relative to the pair in contact; products in contact; machine-learned potential, ±0.8 kcal/mol)

| partner | products | barrier (kcal/mol) | reaction energy (kcal/mol) |
|---|---|---|---|
| methanethiolate | CSCc1ccccc1.[Br-] | 2.9 | -38.0 |
| tert-butyl cation | CC(C)(C)C1(CBr)C=C[CH+]C=C1 | 4.4 | +2.3 |
| borohydride | B.Cc1ccccc1.[Br-] | 13.1 | -19.0 |
| methaniminium | BrC[C@]12C=C[C@H](C=C1)C[NH2+]2 | 16.6 | +1.6 |
| methoxymethyl cation | C=[O+]CC1(CBr)C=CC=CC1 | 24.9 | +13.5 |
| bromide | C=C1C=CC(Br)C=C1.[Br-] | 27.1 | +26.0 |